Computed activation energies (gas phase, electronic energies; machine-learned potential)

# CC1=NC(Cl)(Cl)C1
  C=C(C)N=C(Cl)Cl   barrier 171 ± 2 kJ/mol
  CC1(Cl)CC(Cl)=N1   barrier 201 ± 2 kJ/mol
  C=C1CC(Cl)=N1.Cl   barrier 213 ± 2 kJ/mol
  C=C(Cl)Cl.CC#N   barrier 217 ± 9 kJ/mol
  CC1=NC(Cl)=C1.Cl   barrier 253 ± 2 kJ/mol
  C=C1CC(Cl)(Cl)N1   barrier 329 ± 2 kJ/mol
  C[C@@H]1[C@@H]2N1C2(Cl)Cl   barrier 367 ± 9 kJ/mol